Computed reactions, easiest found (gas phase, electronic energies; products apart; closed-shell steps only; machine-learned potential)

**C=C(N)C(O)(CN(C)Cl)ON**

| product | reaction energy (kJ/mol) | barrier (kJ/mol) | kind |
|---|---|---|---|
| C=NCC(O)(ON)C(=C)N.Cl | -41 ± 3 | 231 ± 9 | loss of hydrogen chloride |
| CC(=N)C(O)(CN(C)Cl)ON | -6 ± 3 | 299 ± 3 | [1,3] hydrogen shift |
| C=C(N)C(=O)ON.CN(C)Cl | 3 ± 3 | 363 ± 3 |  |